Computed activation energies (electronic energies, gas phase; closed-shell steps only; ±2 kJ/mol)

{
  "reactant": "CCC(C#N)CBr",
  "reactions_kj_mol": [
    {
      "product": "Br.C=C(C#N)CC",
      "barrier": 256,
      "type": "loss of hydrogen bromide"
    },
    {
      "product": "C=C.N=C=CCBr",
      "barrier": 300,
      "type": "loss of ethylene"
    },
    {
      "product": "Br.N#CC1CCC1",
      "barrier": 372,
      "type": "loss of hydrogen bromide"
    },
    {
      "product": "CCC(=C=N)CBr",
      "barrier": 377
    },
    {
      "product": "BrCC1[C]NCC1",
      "barrier": 381
    },
    {
      "product": "CC/C=C\\Br.[C-]#[NH+]",
      "barrier": 415
    },
    {
      "product": "C[C@H]1C(=N)[C@H]1CBr",
      "barrier": 496
    }
  ]
}